Isomers, calculated energies in kcal/mol (gas phase, electronic energies; best shapes found; machine-learned potential, ±0.6 kcal/mol)

C[C@@H]1CPC(=O)[C@H]1F < CC1CPC(O)=C1F < C/C=C(F)/C(O)=P\C < CC(C)=C(F)C(O)=P < C[C@@H]1CP2[C@H](O)[C@@]12F < CC1CP=C([OH2+])[C-]1F
0, 8, 21, 22, 25, 86

---

C[C@@]1(N)C[C@](S)(Cl)CO1 < C/C(N)=C\C(S)(Cl)CO < CC(N)(Cl)/C=C(/S)CO
0, 10, 12

---

CC[C@@H]1C[C@@H](C)CC=N1 < CC/C=N/C=C\C(C)C < C/C=C\CC(C)CC=N < CC[C@@H]1C[C@@H](C)C[C]N1
0, 16, 17, 35

---

CP(C)/C=C\C(Cl)C=O ≈ CP(C)C1C=C(Cl)CO1 < CP(C)/C=C\C(Cl)=C/O
0, 0, 4

---

NP1C[C@@H]2C=C[C@@]1(CF)C2 < FC[C@]12C[C@@H]3CP1N[C@@H]3C2 < C[C@@H]1C=C[C@](CF)(P=N)C1 < N=PC[C@@H]1C=C[C@@H](CF)C1
0, 1, 18, 19

---

C[SiH2]OCOC[Si](C)(C)C < CC[Si](C)(C)OCOC[SiH3] < C[Si](C)(C)C[SiH2]COCO < COCOC([SiH3])[Si](C)(C)C < C[Si](C)(C)COCOC[SiH3]
0, 12, 20, 46, 48

---

NNC(=O)CC/P=C/Cl < N/N=C1/CCPC(Cl)O1 < N/N=C(\O)CC/P=C/Cl < NNC1=CCPC(Cl)O1 < NN=C=CCPC(O)Cl
0, 2, 9, 14, 33

---

CC(C)=NC(C=O)CSC=O < C=C(C)N1OCSCC1C=O < C=C1COCC2CSCON12 < C=C(C)N1OCSC/C1=C\O ≈ C/C1=N/OCSC/C=C/OC1
0, 44, 50, 53, 53

---

C/C(F)=C(/O)C(C)N < C[C@@H]1N[C@@]1(O)[C@@H](C)F < C[C@@H]1N[C@]1(O)[C@@H](C)F
0, 8, 9

---

O=C=C=C1OC[SiH2]1 < C1=C2OC[SiH2]OC=12 < OC#CC1=[SiH]CO1
0, 26, 45